Isomers by computed energy, kcal/mol (gas phase, electronic energies; best shapes found; ±0.7 kcal/mol)

| isomer | energy |
|---|---|
| [NH+]#CN(CCCl)[B-](F)(F)F | 0.0 |
| N#C[NH+](CCCl)[B-](F)(F)F | 2.4 |
| N=C(F)N(CCCl)B(F)F | 6.4 |